Computed reactions, easiest found (gas phase, electronic energies; reactants and products apart; closed-shell steps only)

product, barrier, reaction energy (kcal/mol)

C=C1CC(=S)O1.C[C@@]1(F)O[C@H]1S
C=C(O)CC(=S)S[C@@H]1O[C@@]1(C)F	40 ± 1	-27 ± 1

* * *

O[C@@](Cl)(CF)[C@]1(Cl)CCO1
Cl.O=C(CF)C1(Cl)CCO1	42 ± 1	14 ± 1
Cl.OC(Cl)(CF)C1=CCO1	45 ± 1	28 ± 1
OC1(CF)OCCC1(Cl)Cl	55 ± 1	-16 ± 1
C=C.O=C(Cl)C(O)(Cl)CF	67 ± 1	6 ± 1

* * *

CSC1CN(C)NO1
C=[N+](C)[NH-].CSC=O	21 ± 1	2 ± 1
CS/C=C\N(C)NO	75 ± 2	9 ± 1

* * *

C[C@@H]1C=C2S[C@H](C1)OC[C@@H]2C
C=COCC(C)C(=S)/C=C\C	41 ± 1	12 ± 1
C[C@H]1/C=C\OC[C@H](C)/C(S)=C/1	60 ± 1	15 ± 1
C[C@H]1/C=C\OC[C@H](C)C(=S)C1	78 ± 1	-4 ± 1
C=CC1=C[C@@H](C)C[C@H](OC)S1	100 ± 1	-7 ± 1

* * *

C[C@@H]1/C(=C\S)OC[C@@H]1F
C[C@H]1[C@@H](F)CO[C@]12CS2	44 ± 1	2 ± 1
CC1C=CO/C1=C/S.F	65 ± 1	10 ± 1
C[C@H]1[C@@H](F)CO[C@@H]1[C]S	66 ± 1	45 ± 1
C.FC1C=C(C=S)OC1	71 ± 1	17 ± 1
CC(=C=CS)C(F)CO	84 ± 1	24 ± 1

* * *

C#CCN/C=C/CCC
C=C=CC(C=N)CCC	33 ± 1	-10 ± 1
C=C=C.CCCC=C=N	66 ± 1	20 ± 1
C#CC/N=C/CCCC	67 ± 1	-3 ± 1
C#CCNCC=C.C=C	67 ± 1	31 ± 1
C=C1CNC=C1CCC	78 ± 1	-37 ± 1

* * *

CC(C)=C(CO)CC#N
CC(C)=C1COC(=N)C1	61 ± 1	-6 ± 1
C=C(C)C(=C)CC#N.O	66 ± 1	8 ± 1
CC1(C)[C@H](C#N)[C@@H]1CO	71 ± 1	3 ± 1
CC(C)=C(CO)C1C=N1	82 ± 2	42 ± 1
C=O.CC(C)=CCC#N	82 ± 2	19 ± 1
C=C=N.CC(C)=C=CO	87 ± 1	59 ± 1

* * *

C/C=C(/N)CCl
C=CC(=C)N.Cl	48 ± 1	15 ± 1
C=C(N)C(C)Cl	51 ± 2	-3 ± 1
C[C@@H]1C[C@]1(N)Cl	57 ± 2	7 ± 1
CCC(=N)CCl	68 ± 1	-3 ± 1
C/[C-]=C(/[NH3+])CCl	71 ± 1	66 ± 1
C=CC(=N)CCl.[H][H]	91 ± 1	34 ± 1
CC=C=N.CCl	108 ± 1	30 ± 1